Computed reactions, easiest found (gas phase, electronic energies)

reaction, barrier, reaction energy (eV)
O=C1BNCC1(S)CBr>>O[C@]12BNC[C@@]1(CBr)S2  1.22 ± 0.03  0.13 ± 0.03
O=C1BNCC1(S)CBr>>BNCC1(CBr)SC1=O  2.33 ± 0.03  0.91 ± 0.03
O=C1BNCC1(S)CBr>>O=CBNCC(=S)CBr  2.45 ± 0.03  1.02 ± 0.03
O=C1BNCC1(S)CBr>>O=C=C(CBr)CNBS  2.45 ± 0.09  -0.03 ± 0.03
O=C1BNCC1(S)CBr>>[O+]#C[BH2-]NCC(=S)CBr  2.79 ± 0.03  1.49 ± 0.03
O=C1BNCC1(S)CBr>>O=C1BNCC(CBr)S1  3.06 ± 0.03  -0.34 ± 0.03